Calculated reactions, lowest barriers found (gas phase, electronic energies; reactants and products apart; closed-shell steps only; machine-learned potential, ±2 kJ/mol)

Start: C=CNCC#N.SC(S)C1CC1

| product | barrier (kJ/mol) | reaction energy (kJ/mol) | kind |
|---|---|---|---|
| SC(S)[C@H]1C[C@H]1[C@H]1CN[C]CN1 | 426 | 67 |  |

* * *

Start: C=C(ONC)N1CN1

| product | barrier (kJ/mol) | reaction energy (kJ/mol) | kind |
|---|---|---|---|
| C=N.CC(=O)N1CN1 | 99 | -161 |  |
| C=[NH+][N-]C(=C)ONC | 166 | -4 | ring opening |
| CNO/C(C)=[N+]1\C[N-]1 | 196 | 78 | [1,4] hydrogen shift |
| CNOC1(C)N2CN21 | 234 | 3 |  |